Calculated reactions, lowest barriers found (gas phase, electronic energies; products apart)

Reactions of CN1CC(O)C=C=C1N

| product | reaction energy (kcal/mol) | barrier (kcal/mol) |
|---|---|---|
| CN1CC(O)C=CC1=N | -43 ± 1 | 24 ± 1 |
| C[NH+]1CC(O)C=C=C1[NH-] | 26 ± 1 | 51 ± 1 |
| C#CC(N)N(C)CC=O | 4 ± 1 | 61 ± 1 |
| CN1C[C@H]2O[C@H]2C=C1N | -19 ± 1 | 64 ± 1 |


Reactions of CO/C(F)=N/SC1(S)CS1

| product | reaction energy (kcal/mol) | barrier (kcal/mol) |
|---|---|---|
| CO/C(F)=N/SC(=S)CS | -9 ± 1 | 25 ± 1 |
| CO[C@]1(F)NS[C@@]2(CS2)S1 | -5 ± 1 | 34 ± 1 |
| CO/C(F)=N/[SH+]C(=S)C[S-] | 38 ± 1 | 46 ± 1 |
| CO/C(F)=N\SCC(=S)S | -5 ± 1 | 58 ± 2 |
| CO/C(F)=N/S[C-]1C[S+]1S | 42 ± 1 | 67 ± 2 |


Reactions of C=C(Cl)CC(=N)CO

| product | reaction energy (kcal/mol) | barrier (kcal/mol) |
|---|---|---|
| C=C(C)Cl.N#CCO | 12 ± 1 | 44 ± 1 |
| CC1(Cl)CC(=N)CO1 | -14 ± 1 | 61 ± 1 |
| C=C(Cl)C/C(N)=C\O | 6 ± 1 | 69 ± 1 |
| C=C=CC(=N)CO.Cl | 27 ± 1 | 71 ± 1 |
| C#CCC(=N)CO.Cl | 30 ± 1 | 75 ± 1 |
| OC[C@]12C[C@@]1(Cl)CN2 | 27 ± 1 | 76 ± 2 |
| N=C1COCC(Cl)C1 | -9 ± 1 | 77 ± 1 |
| C=C(Cl)CC=N.C=O | 25 ± 1 | 100 ± 1 |


Reactions of NO[C@]1(Br)C=N[C@@H]1Cl

| product | reaction energy (kcal/mol) | barrier (kcal/mol) |
|---|---|---|
| NO/C(Br)=C\N=C\Cl | -4 ± 1 | 35 ± 1 |
| ClC1NC=C1Br.N=O | 35 ± 1 | 53 ± 1 |
| NBr.O=C1C=NC1Cl | -7 ± 1 | 54 ± 1 |
| Cl[C@H]1N[C@H]2NO[C@]21Br | 7 ± 1 | 63 ± 1 |


Reactions of CC(C)(C)CCC(C)(Cl)CO

| product | reaction energy (kcal/mol) | barrier (kcal/mol) |
|---|---|---|
| C=C(CO)CCC(C)(C)C.Cl | 23 ± 1 | 46 ± 1 |


Reactions of C=C(CN)C(Br)(Br)C/C=N/N

| product | reaction energy (kcal/mol) | barrier (kcal/mol) |
|---|---|---|
| Br.C=C(CN)/C(Br)=C/C=N/N | 9 ± 1 | 45 ± 1 |
| C=C(CN)C(Br)(Br)CC#N.N | -19 ± 1 | 60 ± 1 |
| C=C(CN)C(Br)(Br)/C=C/NN | 9 ± 1 | 66 ± 1 |
| C=C(CN)C(Br)(Br)C/C=[NH+]/[NH-] | 21 ± 1 | 70 ± 1 |
| C=CC(Br)(Br)C/C=N/N.C=N | 22 ± 1 | 104 ± 1 |


Reactions of NN1C(=O)NNCC1Br

| product | reaction energy (kcal/mol) | barrier (kcal/mol) |
|---|---|---|
| Br.NN1C=CNNC1=O | 25 ± 1 | 36 ± 1 |
| NN1C(O)=NNCC1Br | 16 ± 1 | 55 ± 1 |
| [NH3+]N1C(=O)NNC[C-]1Br | 65 ± 1 | 74 ± 1 |
| O[C@]12NNC[C@H](Br)N1N2 | 44 ± 1 | 75 ± 1 |
| NN1[C@H](Br)CN2N[C@@]21O | 44 ± 1 | 87 ± 1 |
| NNC(Br)CNN=C=O | 29 ± 1 | 87 ± 1 |
| N=CC(Br)N(N)C(=N)O | 2 ± 1 | 90 ± 1 |


Reactions of CCC(C)C(=O)SS

| product | reaction energy (kcal/mol) | barrier (kcal/mol) |
|---|---|---|
| CCC(C)C(=O)[SH]=S | 27 ± 1 | 51 ± 1 |